Calculated reactions, lowest barriers found (gas phase, no zero-point energy; products apart; closed-shell steps only; machine-learned potential, ±0.6 kcal/mol)

NC1=COCO1
  C=O.[NH2+]=C=C[O-]   reaction energy 46 kcal/mol   Ea = 47 kcal/mol
  NC1[C]OCO1   reaction energy 36 kcal/mol   Ea = 58 kcal/mol
  N=C1COCO1   reaction energy -14 kcal/mol   Ea = 65 kcal/mol
  N=C=COCO   reaction energy 20 kcal/mol   Ea = 71 kcal/mol

* * *

C#C/N=C(/C)C(N)ON
  C=C=N/C(C)=C(\N)ON   reaction energy -15 kcal/mol   Ea = 51 kcal/mol
  C/C(=C/N)N=C=CON   reaction energy -3 kcal/mol   Ea = 56 kcal/mol
  C/C(=C\N)N=C=CON   reaction energy 3 kcal/mol   Ea = 61 kcal/mol
  C=C1N=C(C)C(ON)N1   reaction energy -40 kcal/mol   Ea = 65 kcal/mol

* * *

C/C=C(\C)[C@@](O)(C=O)[C@H](C)Br
  C/C=C(\C)[C@@]1([C@H](C)Br)O[C@@H]1O   reaction energy 16 kcal/mol   Ea = 55 kcal/mol
  C=CBr.CC/C(C)=C(\O)C=O   reaction energy 22 kcal/mol   Ea = 55 kcal/mol
  C/C=C(C)/C(C=O)=C(\C)Br.O   reaction energy 17 kcal/mol   Ea = 74 kcal/mol
  C/C=C\C.CC(Br)C(=O)C=O   reaction energy 22 kcal/mol   Ea = 97 kcal/mol
  C[C@@H]1[C@@H](C)C[C@H](Br)[C@]1(O)C=O   reaction energy -15 kcal/mol   Ea = 105 kcal/mol